Isomers by computed energy, eV (gas phase, no zero-point energy; best shapes found; from a machine-learned potential, ±0.03 eV)

| isomer | energy |
|---|---|
| CC(C)(C)/N=C1/CS1 | 0.00 |
| C=C([S-])[N+](C)=C(C)C | 0.59 |
| C=C1SN1C(C)(C)C | 0.83 |
| C=C=[N+]([S-])C(C)(C)C | 1.28 |

| isomer | energy |
|---|---|
| CC(O)(C#N)C(=O)C=N | 0.00 |
| CC1(C#N)ONCC1=O | 1.16 |
| C=C(C#N)C(=O)CNO | 1.55 |
| C=C(C#N)ONCC=O | 2.07 |
| CC12ON(CC1=O)C2=N | 2.26 |

| isomer | energy |
|---|---|
| N/C(=N\S)C1CCSC1 | 0.00 |
| CC1(/C(N)=N/S)CCS1 | 0.52 |
| C/C(CC=S)=C(\N)NS | 1.21 |

| isomer | energy |
|---|---|
| CSC1(F)C=CCC1 | 0.00 |
| CSC1C=C(F)CC1 | 0.08 |
| CS[C@H]1CC=C[C@H]1F | 0.16 |